Calculated reactions, lowest barriers found (electronic energies, gas phase; reactants and products apart; closed-shell steps only; machine-learned potential)

**C[C@@H]1C[C@@](C)(Br)[C@@H](F)OC1=N**
→ C[C@@H](C#N)C[C@@](C)(Br)[C@H](O)F: Ea = 54.2 ± 0.8 kcal/mol; ΔE -0.7 ± 0.8 kcal/mol
→ Br.CC1=C[C@@H](C)C(=N)O[C@@H]1F: Ea = 56.1 ± 0.8 kcal/mol; ΔE 17.4 ± 0.8 kcal/mol
→ Br.C=C1C[C@@H](C)C(=N)O[C@@H]1F: Ea = 56.1 ± 0.8 kcal/mol; ΔE 20.0 ± 0.8 kcal/mol
→ CC1=C(N)O[C@H](F)[C@](C)(Br)C1: Ea = 71.3 ± 0.8 kcal/mol; ΔE 2.4 ± 0.8 kcal/mol
→ CC(=C=N)C[C@@](C)(Br)[C@H](O)F: Ea = 71.5 ± 0.8 kcal/mol; ΔE 25.4 ± 0.8 kcal/mol
→ C[C@@H](C=N)C[C@@](C)(Br)C(=O)F: Ea = 73.4 ± 0.8 kcal/mol; ΔE 3.9 ± 0.8 kcal/mol
→ C[C@@H]1C[C@]2(Br)C[C@@]1(N)O[C@@H]2F: Ea = 84.8 ± 0.8 kcal/mol; ΔE -4.2 ± 0.8 kcal/mol

* * *

**C=C(C=C=NC)/C=C/CC**
→ C=N/C=C/C(=C)/C=C/CC: Ea = 81.7 ± 0.7 kcal/mol; ΔE -4.9 ± 0.7 kcal/mol

* * *

**C=CC(=C)C.CC(=O)CCN=C=O**
→ C=C(C)C(C)C(=O)/N=C/CC(C)=O: Ea = 40.2 ± 0.9 kcal/mol; ΔE -10.5 ± 0.9 kcal/mol
→ C=CC(=C)CC(=O)NCCC(C)=O: Ea = 40.2 ± 0.9 kcal/mol; ΔE -21.5 ± 0.9 kcal/mol
→ C=C(CCN=C=O)OC(C)C(=C)C: Ea = 42.3 ± 0.9 kcal/mol; ΔE -4.3 ± 0.9 kcal/mol
→ C=CC(C)(C)C(=O)/N=C/CC(C)=O: Ea = 42.7 ± 0.9 kcal/mol; ΔE -8.2 ± 0.9 kcal/mol

* * *

**CC(=O)OCN=C=O.CN**
→ CNC(C)(O)OCN=C=O: Ea = 33.5 ± 0.7 kcal/mol; ΔE 0.4 ± 0.7 kcal/mol
→ CC1(CN)OCNC(=O)O1: Ea = 76.9 ± 0.7 kcal/mol; ΔE -13.0 ± 0.7 kcal/mol

* * *

**CC[C@@](C)([C@@H](C)CS)N(C)N**
→ C=C(C)C(C)(CC)N(C)N.S: Ea = 67.9 ± 0.8 kcal/mol; ΔE 14.3 ± 0.8 kcal/mol
→ C=S.CCC(C)(CC)N(C)N: Ea = 76.5 ± 0.8 kcal/mol; ΔE 22.1 ± 0.8 kcal/mol
→ C/C(CS)=C(/C)N(C)N.CC: Ea = 106.5 ± 0.8 kcal/mol; ΔE 14.3 ± 0.8 kcal/mol
→ C=C(C(C)CS)N(C)N.CC: Ea = 110.0 ± 0.8 kcal/mol; ΔE 12.7 ± 0.8 kcal/mol

* * *

**CS(=O)(=O)/C=C/N=[N+]=[N-]**
→ CS(=O)(=O)C1C=N1.N#N: Ea = 32.4 ± 2.1 kcal/mol; ΔE -26.3 ± 0.6 kcal/mol
→ C=S(=O)(O)/C=C/N=[N+]=[N-]: Ea = 62.9 ± 0.6 kcal/mol; ΔE 47.0 ± 0.6 kcal/mol
→ CS(=O)(O)=C=CN=[N+]=[N-]: Ea = 65.1 ± 0.6 kcal/mol; ΔE 51.5 ± 0.7 kcal/mol
→ CS(=O)(=O)[C@@H]1[C@H]2N=NN21: Ea = 81.9 ± 0.6 kcal/mol; ΔE 48.3 ± 0.6 kcal/mol

* * *

**CCN([SiH3])C(C)C**
→ C=C.CC(C)N[SiH3]: Ea = 71.8 ± 0.5 kcal/mol; ΔE 17.7 ± 0.5 kcal/mol
→ C=CC.CCN[SiH3]: Ea = 73.0 ± 0.5 kcal/mol; ΔE 17.6 ± 0.5 kcal/mol
→ CCN1[SiH2]CC1C.[H][H]: Ea = 74.4 ± 0.5 kcal/mol; ΔE 23.5 ± 0.5 kcal/mol
→ CCN=C(C)C.[SiH4]: Ea = 75.4 ± 0.5 kcal/mol; ΔE 30.6 ± 0.5 kcal/mol
→ C.C=[N+]([SiH2-])C(C)C: Ea = 84.6 ± 0.5 kcal/mol; ΔE 45.2 ± 0.5 kcal/mol
→ C=NC(C)C.C[SiH3]: Ea = 86.8 ± 0.5 kcal/mol; ΔE 25.6 ± 0.5 kcal/mol
→ CCCN([SiH3])CC: Ea = 109.0 ± 0.5 kcal/mol; ΔE 1.1 ± 0.5 kcal/mol

* * *

**O=C=NCO.P**
→ OC/N=C(/O)P: Ea = 50.6 ± 0.4 kcal/mol; ΔE -3.9 ± 0.4 kcal/mol
→ O=CN(P)CO: Ea = 53.9 ± 0.4 kcal/mol; ΔE -19.6 ± 0.4 kcal/mol
→ O=C(P)NCO: Ea = 57.8 ± 0.5 kcal/mol; ΔE -18.4 ± 0.4 kcal/mol
→ OC/N=C/OP: Ea = 65.6 ± 0.4 kcal/mol; ΔE -4.9 ± 0.4 kcal/mol

* * *

**NO.O=C=NCC(F)(F)F**
→ NOC(=O)NCC(F)(F)F: Ea = 30.3 ± 0.7 kcal/mol; ΔE -25.3 ± 0.7 kcal/mol

* * *

**CONC#CC(N)Cl**
→ CONC#CC=N.Cl: Ea = 19.6 ± 0.6 kcal/mol; ΔE 13.0 ± 0.6 kcal/mol
→ CONC(Cl)=C=CN: Ea = 20.6 ± 0.6 kcal/mol; ΔE -6.0 ± 0.6 kcal/mol
→ C=O.N=C=CC(N)Cl: Ea = 25.1 ± 0.6 kcal/mol; ΔE -40.6 ± 0.6 kcal/mol

* * *

**CC/C=C/N=[N+]=[N-]**
→ CCC1C=N1.N#N: Ea = 32.4 ± 2.1 kcal/mol; ΔE -26.0 ± 0.5 kcal/mol
→ CCC=C=NN=N: Ea = 64.1 ± 0.5 kcal/mol; ΔE 24.4 ± 0.5 kcal/mol
→ C/C=C\C=N/N=N: Ea = 80.7 ± 0.6 kcal/mol; ΔE 11.7 ± 0.5 kcal/mol

* * *

**COc1ccc(CN=C=O)cc1**
→ COC1=CC/C(=C\N=C=O)C=C1: Ea = 101.6 ± 0.8 kcal/mol; ΔE 23.6 ± 0.9 kcal/mol
→ C=O.O=C=NCc1ccccc1: Ea = 108.2 ± 0.9 kcal/mol; ΔE 13.2 ± 0.8 kcal/mol